Calculated reactions and barriers (electronic energies, gas phase; relative to separate molecules; closed-shell steps only; from a machine-learned potential, ±0.6 kcal/mol)

reactant: C/[N:1]=N\C=[O:2].CS[CH2:3]N1CC1
product: CS[CH:3](N1CC1)[N:1](C)/N=C\[OH:2]
bonds: broken C3-H4; formed N1-C3, O2-H4
barrier: 43.4 kcal/mol
reaction energy: -30.8 kcal/mol

* * *

reactant: C[C:1]#C/C(N)=C\[CH2:2][OH:3]
product: C[C:1](=C=C(N)C=[CH2:2])[OH:3]
bonds: broken C2-O3; formed C1-O3
barrier: 56.5 kcal/mol
reaction energy: -2.7 kcal/mol

reactant: C[C:1]#[C:2]/C(N)=C\C[OH:3]
product: C/[CH:1]=[C:2]1\C(N)=CC[O:3]1
bonds: broken O3-H4; formed C1-H4, C2-O3
barrier: 63.3 kcal/mol
reaction energy: -23.6 kcal/mol

reactant: N/C(C#C[CH3:1])=[CH:2]/CO
product: NC(=C=C=[CH2:1])[CH2:2]CO
bonds: broken C1-H3; formed C2-H3
barrier: 66.1 kcal/mol
reaction energy: 10.8 kcal/mol

reactant: C[C:1]#C/C(N)=[CH:2]\[CH2:3][OH:4]
product: C[CH:1]=C=C(N)[CH2:2][CH:3]=[O:4]
bonds: broken C3-H5, O4-H6; formed C1-H6, C2-H5
barrier: 70.6 kcal/mol
reaction energy: -6.5 kcal/mol

reactant: CC#C/[C:1](N)=[CH:2]\C[OH:3]
product: CC#C[C@H:1](N)[C@@H:2]1C[O:3]1
bonds: broken O3-H4; formed C1-H4, C2-O3
barrier: 81.4 kcal/mol
reaction energy: 18.6 kcal/mol